Isomers by computed energy, kcal/mol (gas phase, no zero-point energy; best shapes found; ±0.7 kcal/mol)

isomer,energy
C/N=C/C(C)([SiH2]C)C(S)S,0.0
C[SiH2][C@@]1(C)CN(C)S[C@@H]1S,3.3
C[SiH2][C@@]1(C)CN(C)S[C@H]1S,4.0